Computed reactions and their energies (gas phase, electronic energies; products apart; machine-learned potential, ±0.5 kcal/mol)

C/C=[C:1](\[CH2:2][OH:3])[SiH2:4]C → CC=[C:1]=[CH2:2].C[SiH2:4][OH:3] (fragmentation): broken C1–Si4, C2–O3; formed O3–Si4; ΔE = 0.1 kcal/mol

C[SiH2]/C(=C/[CH3:1])[CH2:2][OH:3] → C[SiH2]C(C=[CH2:1])=[CH2:2].[OH2:3] (loss of water): broken C1–H4, C2–O3; formed O3–H4; ΔE = 9.7 kcal/mol

C[SiH2]/[C:2](C[OH:3])=[CH:1]/C → C[SiH2][C:2]1([CH2:1]C)C[O:3]1 (rearrangement): broken O3–H4; formed C1–H4, C2–O3; ΔE = 12.1 kcal/mol

C/C=[C:1](/[SiH2]C)[CH2:2][OH:3] → C/C=[CH:1]/[SiH2]C.[CH2:2]=[O:3] (loss of formaldehyde): broken C1–C2, O3–H4; formed C1–H4; ΔE = 18.5 kcal/mol